Computed reactions and their energies (electronic energies, gas phase; reactants and products apart; closed-shell steps only; machine-learned potential)

CCC(C)(F)C(=O)C#N
* C/C(F)=C(\O)C#N.C=C, reaction energy 149 ± 3 kJ/mol  (loss of ethylene)
* C/C=C(\C)C(=O)C#N.F, reaction energy 31 ± 3 kJ/mol  (loss of hydrogen fluoride)
* C=C(CC)C(=O)C#N.F, reaction energy 46 ± 3 kJ/mol  (loss of hydrogen fluoride)
* C/C=C(\C)F.N=C=C=O, reaction energy 275 ± 3 kJ/mol
* CC1(F)CCC(=N)C1=O, reaction energy -23 ± 3 kJ/mol
* C[C@@H]1C(=N)C(=O)[C@@]1(C)F, reaction energy 65 ± 3 kJ/mol

* * *

C=NSC/N=C(/F)C(=O)Br
* C=NC(F)(CN=S)C(=O)Br, reaction energy 80 ± 9 kJ/mol  ([3,3] sigmatropic shift)
* [O-]/C(Br)=C(/F)N1CN=[S+]C1, reaction energy 126 ± 9 kJ/mol  (ring closure (ring of 5))
* C=NS/C=N/C(F)=C(\O)Br, reaction energy 56 ± 3 kJ/mol  ([1,5] hydrogen shift)
* C=NSC/N=C(/F)Br.[C-]#[O+], reaction energy 22 ± 3 kJ/mol  (loss of carbon monoxide)
* Br.C=NS/C=N/C(F)=C=O, reaction energy 152 ± 3 kJ/mol  (loss of hydrogen bromide)
* C=[N+]([S-])C1(Br)OCN=C1F, reaction energy 52 ± 3 kJ/mol
* O=C(Br)N1CN([C]F)CS1, reaction energy 57 ± 3 kJ/mol

* * *

C#C[C@@H]1O[C@@H]1C.OC1(P)C=CC1
* C[C@H]1O[C@H]1/C=C/[C@H]1C=C[C@@]1(O)P, reaction energy -169 ± 4 kJ/mol  (addition)

* * *

C=C=C=NC1CS1
* C=C=C=N/C=C/S, reaction energy -6 ± 2 kJ/mol
* C=C(C#N)CC=S, reaction energy -178 ± 2 kJ/mol
* C=C=C=N[CH-][S+]=C, reaction energy 123 ± 2 kJ/mol  (ring opening)

* * *

CS/N=N/[C@@](C)(S)[C@H](C)O
* CSNN1S[C@@]1(C)[C@H](C)O, reaction energy 80 ± 3 kJ/mol
* CSN(S)/N=C(\C)C(C)O, reaction energy 60 ± 3 kJ/mol  ([1,3] shift of a group)

* * *

CC1=C(F)C2PN12
* CC1=N[C@@H]2P[C@]12F, reaction energy -5 ± 2 kJ/mol  ([1,3] shift of a group)
* CC1=C(F)C=[PH]=N1, reaction energy -223 ± 2 kJ/mol  (ring opening)
* CC1=[N+]2[P-][C@@H]2[C@H]1F, reaction energy 110 ± 2 kJ/mol  (hydrogen shift)
* CC1=C(F)C(P)=N1, reaction energy 73 ± 2 kJ/mol

* * *

C#CN/C=C/C.CC(N)C=N
* C/C=C/N=C=C[C@@H](N)[C@H](C)N, reaction energy -143 ± 3 kJ/mol  (addition)

* * *

C[C@@H](Cl)[C@]1(P)CO1
* CC(Cl)C(=P)CO, reaction energy -45 ± 2 kJ/mol